Calculated reactions, lowest barriers found (gas phase, no zero-point energy; products apart)

Reactions of OC#CCCCS
* O[C]C1CCCS1, activation energy 147 ± 2 kJ/mol, reaction energy -4 ± 2 kJ/mol
* OC1=CCCCS1, activation energy 213 ± 9 kJ/mol, reaction energy -178 ± 2 kJ/mol
* O=C=CCCCS, activation energy 258 ± 2 kJ/mol, reaction energy -120 ± 2 kJ/mol
* C=CCC#CO.S, activation energy 316 ± 2 kJ/mol, reaction energy 91 ± 2 kJ/mol  (loss of hydrogen sulfide)

Reactions of C=COC(Br)/C=C/C=O
* O=CCC(C=O)/C=C/Br, activation energy 156 ± 3 kJ/mol, reaction energy -56 ± 3 kJ/mol  ([3,3] sigmatropic shift)
* Br.C=COC=C=CC=O, activation energy 218 ± 3 kJ/mol, reaction energy 137 ± 3 kJ/mol  (loss of hydrogen bromide)
* Br.C=CO/C=C/C=C=O, activation energy 219 ± 3 kJ/mol, reaction energy 78 ± 3 kJ/mol  (loss of hydrogen bromide)
* C=C=O.O=CC/C=C/Br, activation energy 231 ± 3 kJ/mol, reaction energy 35 ± 3 kJ/mol  (loss of ketene)
* CC=O.O=CC=C=CBr, activation energy 253 ± 3 kJ/mol, reaction energy 80 ± 3 kJ/mol  (loss of acetaldehyde)

Reactions of C=C(Cl)OCC(C)N
* C=C(C)N.CC(=O)Cl, activation energy 185 ± 2 kJ/mol, reaction energy -42 ± 2 kJ/mol
* C#COCC(C)N.Cl, activation energy 257 ± 2 kJ/mol, reaction energy 175 ± 2 kJ/mol  (loss of hydrogen chloride)
* C#CCl.CC(N)CO, activation energy 351 ± 2 kJ/mol, reaction energy 167 ± 2 kJ/mol
* C.C=C(Cl)OCC=N, activation energy 372 ± 9 kJ/mol, reaction energy 84 ± 2 kJ/mol  (loss of methane)

Reactions of C=C=C1CC=CC1(N)F
* C=C=C1CC=CC1=N.F, activation energy 137 ± 3 kJ/mol, reaction energy 28 ± 3 kJ/mol  (loss of hydrogen fluoride)
* CC#CC/C=C\C(=N)F, activation energy 214 ± 3 kJ/mol, reaction energy 33 ± 3 kJ/mol
* C=C=C1CC[C@@H]2N[C@]12F, activation energy 364 ± 3 kJ/mol, reaction energy 71 ± 3 kJ/mol
* C=C=CC/C=C\C(=N)F, activation energy 395 ± 3 kJ/mol, reaction energy 48 ± 3 kJ/mol
* C=C=C(CC=C)C(=N)F, activation energy 435 ± 3 kJ/mol, reaction energy 49 ± 3 kJ/mol